Calculated reactions, lowest barriers found (gas phase, electronic energies; reactants and products apart; closed-shell steps only; ±0.5 kcal/mol)

From CC(C)(C)C.FC(Cl)C(=S)S
  CC(C)(C)CC(S)(S)C(F)Cl   energy change -11.4 kcal/mol, barrier 73.2 kcal/mol
  CC(C)(C)CC(=S)C(F)Cl.S   energy change 1.8 kcal/mol, barrier 77.1 kcal/mol
From NC12CCON1C2
  C=NC(=C)N.C=O   energy change -15.3 kcal/mol, barrier 35.2 kcal/mol
  N=C1CCONC1   energy change -15.4 kcal/mol, barrier 55.2 kcal/mol
  NC1(CCO)C=N1   energy change -17.1 kcal/mol, barrier 59.6 kcal/mol
  C=CC1(N)CN1O   energy change 8.1 kcal/mol, barrier 85.3 kcal/mol